Calculated relative energies of isomers, kcal/mol (gas phase, electronic energies; best shapes found)

C[C@H]1CC[C@@H](C)N1C  0.0
C=CCCC(C)NC  18.4 ± 0.6
CC1[CH-]CC(C)[NH+]1C  69.2 ± 0.6

C[C@H]1C[C@@H](Cl)C=N1  0.0
C/C=N/C=C(\C)Cl  12.6 ± 0.5
C[C@H]1N=C[C@]1(C)Cl  21.7 ± 0.5

[BH3-][O+]=S(=O)(Cl)CC(C)(C)C  0.0
[BH3-][O+]=S(=O)(CCl)C(C)(C)C  0.7 ± 0.7
[BH3-][O+]=S(O)(Cl)=CC(C)(C)C  46.7 ± 0.7

NC1CN=COC1  0.0
N[C@H]1OC[C@@H]2CN21  17.0 ± 0.5
N=CN1CC1CO  22.9 ± 0.5
N=COCC1CN1  24.4 ± 0.5
CN1[C@H]2CO[C@]21N  43.2 ± 0.5

OB1C=CCCO1  0.0
C=CC1COB1O  25.3 ± 0.5
C/C=C/OCB=O  54.4 ± 0.5
C=CCOCB=O  57.8 ± 0.5
C=CC(B=O)OC  58.2 ± 0.5
C=C=CB(O)CO  59.1 ± 0.5
C=CC1OCB1O  70.6 ± 0.5

NN(CO)CS/C(O)=N\O  0.0
NN(CO)CSN(O)C=O  0.5 ± 0.7
NN(CO)CSC(O)N=O  14.8 ± 0.7

CC#CP(N)N1CC1  0.0
CC=C=P(=N)N1CC1  30.8 ± 0.6
C=C=[C-]P(N)[NH+]1CC1  41.7 ± 0.6

C=C(OC)/C(O)=C/CC(=O)P  0.0
CO[C@@]1(C)O[C@]2(P)C[C@@H]2C1=O  1.8 ± 0.8
C=C(OC)C(=O)[C@H]1C[C@]1(O)P  9.8 ± 0.8

NCCC(O)=C=C=O  0.0
O=C=CC1(O)CCN1  1.9 ± 0.6
CCNC(=O)C#CO  4.3 ± 0.6
O[C]C1=C(O)NCC1  8.5 ± 0.6
N=CCC(O)=C=CO  14.4 ± 0.6
NCCC(=O)C#CO  18.1 ± 0.6
OC#CC1(O)CCN1  34.7 ± 0.6

C/[O+]=C(\C)c1ccc(C(F)(F)F)cc1  0.0
CC(C=[OH+])c1ccc(C(F)(F)F)cc1  9.1 ± 1.0
C[C+](CO)c1ccc(C(F)(F)F)cc1  14.0 ± 1.0
CC(F)(CO)c1ccc([C+](F)F)cc1  21.9 ± 1.0